Computed reactant, transition state and product (gas phase, no zero-point energy; from a machine-learned potential, ±0.6 kcal/mol)

C/N=C(\O)CCS → CNC1(O)CCS1

Start (Å)
C 0.5 -1.7 -1.6
N 0.9 -0.6 -0.8
C 0.2 -0.4 0.3
O -0.9 -1.2 0.7
C 0.5 0.7 1.2
C -0.6 1.8 1.1
S -0.6 2.7 -0.5
H 1.2 -1.8 -2.5
H -0.5 -1.7 -2.0
H 0.6 -2.7 -1.1
H -1.0 -1.9 0.0
H 0.5 0.3 2.2
H 1.4 1.1 1.0
H -0.5 2.5 1.9
H -1.6 1.3 1.2
H -0.2 1.7 -1.2

Saddle point (Å), 28.6 kcal/mol above the start
C 0.6 -1.2 -1.8
N 0.9 -0.4 -0.7
C 0.1 -0.4 0.4
O -0.7 -1.4 0.7
C 0.2 0.7 1.4
C -1.0 1.6 1.1
S -1.1 1.8 -0.7
H 1.4 -1.1 -2.6
H -0.4 -0.9 -2.2
H 0.6 -2.3 -1.6
H -0.9 -1.9 -0.1
H 0.2 0.3 2.4
H 1.2 1.2 1.2
H -0.8 2.5 1.7
H -1.9 1.1 1.5
H 1.2 0.5 -0.9

Product (Å), 7.1 kcal/mol from the start
C 0.9 -1.0 -1.9
N 1.1 -0.4 -0.6
C -0.1 -0.2 0.1
O -0.6 -1.5 0.4
C 0.1 0.6 1.4
C -1.2 1.5 1.2
S -1.4 0.9 -0.5
H 1.9 -1.0 -2.4
H 0.2 -0.5 -2.5
H 0.6 -2.1 -1.8
H -1.6 -1.4 0.4
H 0.1 0.0 2.3
H 1.0 1.2 1.3
H -1.0 2.5 1.3
H -2.0 1.2 1.8
H 1.6 0.5 -0.7

Changing bonds at start, saddle and product (Å; atoms numbered as listed): S7–H16 1.34, 2.70, 3.04; N2–H16 2.59, 1.02, 1.01; C3–S7 3.31, 2.78, 1.91


NN1CSCNC1(F)Cl → Cl.NN1CSCN=C1F (loss of hydrogen chloride)

Start (Å)
N -1.5 -0.2 1.7
N -0.6 -0.5 0.7
C 0.8 -0.5 1.2
S 1.9 -1.3 -0.0
C 1.5 -0.1 -1.3
N 0.0 -0.2 -1.6
C -0.8 0.2 -0.5
F -2.1 0.1 -0.9
Cl -0.6 2.1 -0.2
H -2.4 -0.5 1.5
H -1.6 0.9 1.8
H 1.1 0.5 1.5
H 0.8 -1.2 2.0
H 1.8 0.9 -1.0
H 2.0 -0.4 -2.2
H -0.2 0.4 -2.4

Saddle point (Å), 14.7 kcal/mol above the start
N -1.6 -0.3 1.7
N -0.6 -0.4 0.7
C 0.8 -0.5 1.2
S 1.8 -1.3 0.0
C 1.5 -0.1 -1.3
N 0.0 -0.0 -1.5
C -0.8 -0.1 -0.5
F -2.0 0.2 -0.8
Cl -0.2 2.8 -1.2
H -2.3 -1.0 1.5
H -2.0 0.6 1.7
H 1.2 0.5 1.5
H 0.7 -1.2 2.1
H 1.8 0.9 -1.0
H 2.0 -0.5 -2.2
H -0.2 0.9 -2.0

Product (Å), 1.4 kcal/mol from the start
N -1.6 -1.1 1.6
N -0.6 -0.2 1.1
C 0.8 -0.5 1.5
S 1.6 -1.3 0.1
C 1.4 0.1 -0.9
N 0.1 0.6 -1.0
C -0.8 0.4 -0.1
F -2.0 0.7 -0.3
Cl -0.3 2.3 -3.7
H -1.9 -1.7 0.9
H -2.4 -0.5 1.9
H 1.3 0.4 1.7
H 0.7 -1.2 2.4
H 2.1 0.9 -0.6
H 1.7 -0.2 -1.9
H -0.2 1.6 -2.5

Changing bonds at start, saddle and product (Å; atoms numbered as listed): N6–H16 1.01, 1.07, 1.84; C7–Cl9 1.93, 2.98, 4.06; Cl9–H16 2.86, 2.01, 1.31